Calculated reactions, lowest barriers found (electronic energies, gas phase; reactants and products apart; closed-shell steps only; machine-learned potential)

CPC1CON1.O=CCC(O)=S
→ CP(OCCC(O)=S)C1CON1: barrier 216 ± 4 kJ/mol, energy change -121 ± 4 kJ/mol  (addition)
→ CC(O)=S.CP(C=O)C1CON1: barrier 274 ± 4 kJ/mol, energy change -20 ± 4 kJ/mol

* * *

C=CC(SC)=C(C)C
→ C=C(C)/C(=C\C)SC: barrier 173 ± 2 kJ/mol, energy change -1 ± 2 kJ/mol  ([1,5] hydrogen shift)
→ CSC1=CCC1(C)C: barrier 176 ± 2 kJ/mol, energy change 18 ± 2 kJ/mol  (ring closure (ring of 4))
→ C.C=CC(=S)C(=C)C: barrier 292 ± 2 kJ/mol, energy change 64 ± 2 kJ/mol  (loss of methane)

* * *

COCC(N)[SiH3]
→ C=CN.CO[SiH3]: barrier 165 ± 2 kJ/mol, energy change -52 ± 2 kJ/mol
→ C=C(N)[SiH3].CO: barrier 279 ± 2 kJ/mol, energy change 42 ± 2 kJ/mol  (loss of methanol)
→ COCC[SiH2]N: barrier 288 ± 2 kJ/mol, energy change -135 ± 2 kJ/mol
→ CO/C=C\[SiH3].N: barrier 302 ± 2 kJ/mol, energy change 34 ± 2 kJ/mol  (loss of ammonia)
→ COCC1N[SiH2]1.[H][H]: barrier 329 ± 2 kJ/mol, energy change 144 ± 2 kJ/mol  (loss of hydrogen)
→ NC1COC[SiH2]1.[H][H]: barrier 350 ± 2 kJ/mol, energy change 71 ± 2 kJ/mol  (loss of hydrogen)
→ COC.N=C[SiH3]: barrier 450 ± 2 kJ/mol, energy change 102 ± 2 kJ/mol

* * *

O=C1C=CC([O-])(F)C(C(F)F)=C1
→ O=C1C=CC([O-])=CC1(F)C(F)F: barrier 27 ± 4 kJ/mol, energy change 22 ± 4 kJ/mol  ([1,2] shift of a group)
→ O=C1C(C(F)F)=CC([O-])=CC1F: barrier 41 ± 4 kJ/mol, energy change 25 ± 4 kJ/mol  ([1,2] shift of a group)
→ O=C1C=CC([O-])(F)C=C1C(F)F: barrier 60 ± 4 kJ/mol, energy change 7 ± 4 kJ/mol

* * *

PC1=C[C@@]2(CBr)N=C[C@@H]1C[SiH2]2
→ C#N.PC1=CC[SiH2]C(CBr)=C1: barrier 192 ± 3 kJ/mol, energy change 93 ± 3 kJ/mol  (retro-[4+2] cycloaddition)
→ P=C1C[C@@]2(CBr)N=C[C@@H]1C[SiH2]2: barrier 281 ± 3 kJ/mol, energy change 11 ± 3 kJ/mol  ([1,3] hydrogen shift)
→ P[C@@H]1[C@@H]2C=N[C@]3(CBr)[C@H]1[Si@@H]3C2: barrier 322 ± 9 kJ/mol, energy change 61 ± 3 kJ/mol
→ P=C=CC1(CBr)N=CCC[SiH2]1: barrier 388 ± 3 kJ/mol, energy change 130 ± 3 kJ/mol
→ P/C=C/C1(CBr)N=C=CC[SiH2]1: barrier 412 ± 3 kJ/mol, energy change 216 ± 3 kJ/mol

* * *

O=C1N=C=CC2(BO2)S1
→ N#C/C=C1\BO1.O=C=S: barrier 86 ± 3 kJ/mol, energy change -131 ± 3 kJ/mol  (retro-[4+2] cycloaddition)
→ C#CN=C=O.S=C1BO1: barrier 163 ± 3 kJ/mol, energy change 89 ± 3 kJ/mol  (retro-[4+2] cycloaddition)

* * *

O[C@@H](P)[C@H]1NC=CO1
→ [O-]/C=C\[NH+]=C/C(O)P: barrier 109 ± 2 kJ/mol, energy change 51 ± 2 kJ/mol  (ring opening)
→ P[C@@H]1O[C@H]2CO[C@@H]1N2: barrier 201 ± 2 kJ/mol, energy change -15 ± 2 kJ/mol
→ O[C@H]1P[C@@H]2CN[C@H]1O2: barrier 217 ± 3 kJ/mol, energy change -67 ± 2 kJ/mol
→ O.P=CC1NC=CO1: barrier 235 ± 2 kJ/mol, energy change 55 ± 2 kJ/mol  (loss of water)
→ P[C@@H]1O[C@@H]2CN[C@H]1O2: barrier 240 ± 2 kJ/mol, energy change -35 ± 2 kJ/mol

* * *

C=CC(C)=C=NC(C)F
→ C=CC(C)C#N.C=CF: barrier 187 ± 3 kJ/mol, energy change 23 ± 3 kJ/mol
→ C/C(C#N)=C/CC(C)F: barrier 213 ± 9 kJ/mol, energy change -119 ± 3 kJ/mol  ([1,5] shift of a group)
→ CC1=C(/N=C(\C)F)C1C: barrier 234 ± 3 kJ/mol, energy change 80 ± 3 kJ/mol
→ C=C/C(C)=C\N=C(/C)F: barrier 296 ± 3 kJ/mol, energy change -60 ± 3 kJ/mol  ([1,3] hydrogen shift)

* * *

C=C(C)C(N)SNS
→ C=C(C)C(N)S(=N)S: barrier 221 ± 9 kJ/mol, energy change 40 ± 2 kJ/mol  ([1,2] shift of a group)
→ C[C@@H]1CSNS[C@@H]1N: barrier 274 ± 3 kJ/mol, energy change -86 ± 2 kJ/mol
→ CC1(C)NC1SNS: barrier 324 ± 2 kJ/mol, energy change 39 ± 2 kJ/mol

* * *

C/C=C/N=C(C)C
→ C=C(C)/N=C\CC: barrier 183 ± 2 kJ/mol, energy change 20 ± 2 kJ/mol  ([1,5] hydrogen shift)
→ C[C@@H]1C=N[C@H](C)C1: barrier 317 ± 2 kJ/mol, energy change -57 ± 2 kJ/mol

* * *

N[C@@H]1[C@@H]2C=C(F)[C@H]12
→ N=CC1C=C(F)C1: barrier 120 ± 2 kJ/mol, energy change -96 ± 2 kJ/mol
→ NC1C=CC(F)=C1: barrier 122 ± 9 kJ/mol, energy change -172 ± 2 kJ/mol  (ring opening)
→ N/C=C1/C=C(F)C1: barrier 219 ± 2 kJ/mol, energy change -85 ± 2 kJ/mol
→ N/C=C1\C=C(F)C1: barrier 232 ± 2 kJ/mol, energy change -86 ± 2 kJ/mol
→ N=C[C@@H]1C=C[C@H]1F: barrier 241 ± 2 kJ/mol, energy change -83 ± 2 kJ/mol

* * *

C[C@@]1(N)O[C@@H]1C(N)=O
→ CC(=N)C(O)C(N)=O: barrier 93 ± 2 kJ/mol, energy change -64 ± 2 kJ/mol
→ CC(=[NH2+])O/C=C(\N)[O-]: barrier 187 ± 2 kJ/mol, energy change 149 ± 2 kJ/mol  (ring opening)
→ C[C@@]1(N)O[C@@H]1C(=N)O: barrier 205 ± 2 kJ/mol, energy change 56 ± 2 kJ/mol  ([1,3] hydrogen shift)
→ CC1(N)O/C1=C(\N)O: barrier 292 ± 2 kJ/mol, energy change 159 ± 2 kJ/mol  ([1,3] hydrogen shift)